Calculated reactions, lowest barriers found (gas phase, electronic energies; products apart; closed-shell steps only)

From NC1=COCN1O
  NC1=NCOC1O   activation energy 1.15 ± 0.09 eV; energy change -2.41 ± 0.02 eV
  Nc1cocn1.O   activation energy 1.34 ± 0.09 eV; energy change -2.11 ± 0.02 eV
  NC12COCN1O2   activation energy 2.43 ± 0.02 eV; energy change -0.14 ± 0.02 eV
  [NH-]C1=COC[NH+]1O   activation energy 2.79 ± 0.02 eV; energy change +1.51 ± 0.02 eV

---

From CC(=C=CS)CC#CCN
  CC(CC#CCN)C1=CS1   activation energy 2.42 ± 0.03 eV; energy change +0.64 ± 0.03 eV
  C#CCC(C)=C=CS.C=N   activation energy 3.52 ± 0.03 eV; energy change +1.05 ± 0.03 eV
  C.NCC#CCC#CC=S   activation energy 3.57 ± 0.03 eV; energy change +0.93 ± 0.03 eV
  CC(=C=CS)C/C=C1\CN1   activation energy 4.06 ± 0.03 eV; energy change +0.33 ± 0.03 eV

---

From CPC(CO)SCO
  C=O.CPC(S)CO   activation energy 2.22 ± 0.03 eV; energy change +0.84 ± 0.02 eV
  CPC1COCS1.O   activation energy 2.50 ± 0.02 eV; energy change +0.12 ± 0.02 eV
  C=C(PC)SCO.O   activation energy 2.80 ± 0.02 eV; energy change +0.45 ± 0.02 eV
  CC(CO)PSCO   activation energy 3.32 ± 0.02 eV; energy change -0.42 ± 0.02 eV
  C=O.CPCSCO   activation energy 4.05 ± 0.02 eV; energy change +0.87 ± 0.02 eV

---

From C=CC(=S)CC(O)CC
  C=CC(=C)S.CCC=O   activation energy 1.52 ± 0.03 eV; energy change +0.76 ± 0.03 eV
  C[C@H]1[C@@H](C)C(=S)C[C@H]1O   activation energy 3.12 ± 0.09 eV; energy change -0.70 ± 0.03 eV
  C=CC(=S)C/C=C/C.O   activation energy 3.21 ± 0.03 eV; energy change +0.58 ± 0.03 eV
  C/C=C1/CC(CC)OS1   activation energy 3.46 ± 0.03 eV; energy change +0.04 ± 0.03 eV

---

From C=C1O[C@H](C)N(C)[C@H]1F
  C=CN(C)C(F)C(C)=O   activation energy 2.69 ± 0.03 eV; energy change +0.15 ± 0.03 eV
  C=NC(C)O/C(C)=C/F   activation energy 2.87 ± 0.03 eV; energy change +0.89 ± 0.03 eV
  C=CN(C)C(F)C(=C)O   activation energy 3.11 ± 0.03 eV; energy change +0.48 ± 0.03 eV
  C=COC(=C)C(F)NC   activation energy 3.41 ± 0.03 eV; energy change +0.91 ± 0.03 eV
  C/C=N\C(F)C(=O)CC   activation energy 3.97 ± 0.03 eV; energy change -0.11 ± 0.03 eV

---

From CC=C=CN(C)N
  CC=C=[C-]N(C)[NH3+]   activation energy 2.81 ± 0.02 eV; energy change +2.76 ± 0.02 eV
  C=NC=C=CC.N   activation energy 3.33 ± 0.02 eV; energy change -0.33 ± 0.02 eV

---

From C=CC(/N=C\O)C(C)=O
  C=C[C@H]1N=CO[C@@]1(C)O   activation energy 1.74 ± 0.03 eV; energy change -0.25 ± 0.03 eV
  CC(=O)[C@H]1[C@H](C)N1C=O   activation energy 1.74 ± 0.03 eV; energy change +0.12 ± 0.03 eV
  C=C/C(=N/C=O)C(C)O   activation energy 1.79 ± 0.03 eV; energy change +0.21 ± 0.03 eV
  CC(=O)[C@H]1N=CO[C@@H]1C   activation energy 2.18 ± 0.03 eV; energy change -0.66 ± 0.03 eV
  CC(=O)[C@H]1N=CO[C@H]1C   activation energy 2.28 ± 0.03 eV; energy change -0.57 ± 0.03 eV
  C=C.CC(=O)/C=N\C=O   activation energy 2.55 ± 0.03 eV; energy change +1.08 ± 0.03 eV
  C/C=C\N=C/O.C=C=O   activation energy 2.79 ± 0.03 eV; energy change +1.08 ± 0.03 eV
  CC(=O)C1CCOC=N1   activation energy 3.05 ± 0.03 eV; energy change -0.51 ± 0.03 eV

---

From C=C(C)C(F)(F)B(C)OC
  COB(C)CC(C)=C(F)F   activation energy 1.53 ± 0.03 eV; energy change +0.01 ± 0.03 eV
  COB1CC(C)(C)C1(F)F   activation energy 2.96 ± 0.09 eV; energy change +0.28 ± 0.03 eV